Computed reactions, easiest found (gas phase, no zero-point energy; relative to separate molecules; machine-learned potential, ±0.3 kcal/mol)

**C=CO.CC1=CCC1**
* CC1(CC=O)CCC1, activation energy 27.8 kcal/mol, ΔE -33.9 kcal/mol  (addition)
* C[C@@H]1CC[C@H]1CC=O, activation energy 29.7 kcal/mol, ΔE -34.7 kcal/mol  (addition)
* CC1=CCC1CCO, activation energy 37.8 kcal/mol, ΔE -21.0 kcal/mol  (addition)
* CC1(CCO)C=CC1, activation energy 38.6 kcal/mol, ΔE -18.1 kcal/mol  (addition)
* C=C1CCC1CCO, activation energy 42.7 kcal/mol, ΔE -20.8 kcal/mol  (addition)
* C=COC1(C)CCC1, activation energy 46.4 kcal/mol, ΔE -19.5 kcal/mol  (addition)